Calculated reactions, lowest barriers found (electronic energies, gas phase; reactants and products apart; closed-shell steps only; from a machine-learned potential)

COC(Br)=C=S

| product | reaction energy (eV) | barrier (eV) | kind |
|---|---|---|---|
| C[O+]=C=C([S-])Br | 1.00 ± 0.02 | 1.22 ± 0.02 | [1,2] shift of a group |
| C=[O+]/C(Br)=C/[S-] | 1.13 ± 0.09 | 1.68 ± 0.02 | [1,4] hydrogen shift |
| COC#CSBr | 0.42 ± 0.02 | 2.07 ± 0.09 | [1,3] shift of a group |
| C=O.SC#CBr | 0.98 ± 0.02 | 2.42 ± 0.02 | loss of formaldehyde |

CC1(O)C=CC(N)=C(C=N)C1

| product | reaction energy (eV) | barrier (eV) | kind |
|---|---|---|---|
| CC1(O)C=CC(=N)/C(=C\N)C1 | -0.03 ± 0.03 | 0.37 ± 0.03 | [1,5] hydrogen shift |

NC(=S)/C=C\Cl.S/C(Cl)=C1\CO1

| product | reaction energy (eV) | barrier (eV) | kind |
|---|---|---|---|
| N/C(S)=C\[C@@H](Cl)[C@]1(C(=S)Cl)CO1 | -1.20 ± 0.04 | 0.87 ± 0.04 | addition |

C/C(O)=C1\C(C)C(=O)N1C

| product | reaction energy (eV) | barrier (eV) | kind |
|---|---|---|---|
| C/C([O-])=C1\C(C)C(=O)[NH+]1C | 1.49 ± 0.03 | 1.60 ± 0.03 | [1,4] hydrogen shift |
| CC=C=C(C)O.CN=C=O | 1.24 ± 0.03 | 2.63 ± 0.03 | retro-[2+2] cycloaddition |

CCN1CC1(C)C(C)=O

| product | reaction energy (eV) | barrier (eV) | kind |
|---|---|---|---|
| C=C(C)N(CC)C(C)=O | -0.96 ± 0.03 | 2.56 ± 0.09 |  |
| C/C=N/CC(C)C(C)=O | -0.74 ± 0.03 | 2.62 ± 0.09 |  |
| C/C=N/C(C)(C)C(C)=O | -0.75 ± 0.03 | 2.93 ± 0.09 |  |
| C=C.CC(=O)C1(C)CN1 | 0.83 ± 0.03 | 3.23 ± 0.03 | loss of ethylene |

CO[C@@](C)(ON)[C@H](C)Br

| product | reaction energy (eV) | barrier (eV) | kind |
|---|---|---|---|
| C=C(OC)C(C)Br.NO | 0.85 ± 0.03 | 2.68 ± 0.03 |  |